Calculated reactions, lowest barriers found (gas phase, no zero-point energy; products apart; closed-shell steps only; ±0.6 kcal/mol)

reaction, barrier, reaction energy (kcal/mol)
C[C@H](N)O[C@@H](F)NO -> CC(N)O/C=N/O.F | 40.7 | 6.6
C[C@H](N)O[C@@H](F)NO -> CC=N.ONC(O)F | 41.0 | 13.6
C[C@H](N)O[C@@H](F)NO -> CC(N)NO.O=CF | 42.9 | 5.3
C[C@H](N)O[C@@H](F)NO -> CC(N)OC(=N)F.O | 75.4 | -35.9
C[C@H](N)O[C@@H](F)NO -> C[C@H](N)ON[C@H](O)F | 79.7 | -5.6